Easiest reactions found, calculated (gas phase, no zero-point energy; reactants and products apart; from a machine-learned potential)

# COCS(=O)[O-]

| product | barrier (kcal/mol) | reaction energy (kcal/mol) |
|---|---|---|
| CO/C=S(\[O-])O | 44.7 ± 0.4 | 39.6 ± 0.4 |
| CO/C=S(/[O-])O | 48.2 ± 0.4 | 41.1 ± 0.4 |
| COS(=O)C[O-] | 58.7 ± 0.4 | 24.3 ± 0.4 |

# C#CC(=C)/C=N\NS

| product | barrier (kcal/mol) | reaction energy (kcal/mol) |
|---|---|---|
| CC1=C=CSNN=C1 | 52.9 ± 0.6 | -10.7 ± 0.6 |

# C[C@]1(N)SC[C@@]1(N)F

| product | barrier (kcal/mol) | reaction energy (kcal/mol) |
|---|---|---|
| CC(=N)C(N)(F)CS | 32.5 ± 0.6 | 1.0 ± 0.6 |
| C=C(N)C(N)(F)CS | 34.6 ± 0.6 | 1.2 ± 0.6 |
| CC1(N)SCC1=N.F | 40.7 ± 0.6 | 13.9 ± 0.6 |
| C=C(N)F.CC(N)=S | 65.9 ± 0.6 | 14.0 ± 0.6 |
| N[C@H]1CSC[C@@]1(N)F | 68.7 ± 0.6 | -10.1 ± 0.6 |
| CC(N)SCC(=N)F | 91.2 ± 0.6 | 3.4 ± 0.6 |
| CSC(C)(N)C(=N)F | 95.5 ± 0.6 | 2.9 ± 0.6 |

# C=C=C(Cl)NC.C=CSSC=C

| product | barrier (kcal/mol) | reaction energy (kcal/mol) |
|---|---|---|
| C=C(CC=S)/C(Cl)=N/C.C=CS | 13.2 ± 0.8 | -25.0 ± 0.8 |
| C#C[C@](Cl)(NC)[C@@H](C)SSC=C | 37.2 ± 0.8 | -26.0 ± 0.8 |

# C[C@H](O)[C@@H](S)[C@@H](O)[C@@](C)(N)Cl

| product | barrier (kcal/mol) | reaction energy (kcal/mol) |
|---|---|---|
| CC(=N)[C@H](O)[C@H](S)[C@H](C)O.Cl | 25.7 ± 0.8 | 12.8 ± 0.8 |
| CCO.C[C@](N)(Cl)[C@H](O)C=S | 78.9 ± 0.8 | 26.6 ± 0.8 |

# CC(O)CPO.CC1=NS1

| product | barrier (kcal/mol) | reaction energy (kcal/mol) |
|---|---|---|
| C[C@H](O)CPO[C@]1(C)NS1 | 44.2 ± 0.7 | -15.1 ± 0.7 |
| CC(=S)NOC(C)CPO | 44.4 ± 0.7 | -7.6 ± 0.7 |